Calculated relative energies of isomers, kcal/mol (gas phase, no zero-point energy; best shapes found)

OCC1=C(O)CNC1Br < O=C1CN[C@@H]1[C@H](Br)CO < CN[C@H]1C(=O)[C@@]1(Br)CO < OC[C@@]1(Br)[C@H]2NC[C@]21O < O/C=C(\Br)C1(O)[CH-][NH2+]C1
0.0, 18.3 ± 0.6, 44.9 ± 0.7, 48.1 ± 0.6, 78.2 ± 0.6

C=C(Cl)CC(OC)O[SiH3] < O[C@@H]1C[C@H](Cl)C[SiH2]CO1 < [SiH3]CO[C@@H]1C[C@@H](Cl)CO1 < C=C(Cl)CC(O)OC[SiH3] < C[C@@]1(Cl)C[C@H](OC[SiH3])O1
0.0, 2.5 ± 0.6, 16.5 ± 0.6, 24.9 ± 0.6, 26.8 ± 0.6

N=C1[N-]C[NH+]=C1F < FC1=[C-][NH+]=NCN1 < FC1=C2[NH2+]N2C[N-]1 < FC1=C2NN2CN1
0.0, 41.1 ± 0.5, 57.0 ± 0.5, 60.1 ± 0.5

CC1CCCN(C(=O)Cl)C1 < CC(CCCCl)CN=C=O < C=C(C)CCCNC(=O)Cl < CC(C)CC/C=N/C(=O)Cl
0.0, 13.1 ± 0.7, 14.6 ± 0.7, 20.7 ± 0.7

Fc1ccccn1 < FC1=C=CC=CN1 < N=C/C=C\C#CF < FC1=C2[C@@H]3[C@H](N1)[C@H]23
0.0, 58.0 ± 0.5, 81.2 ± 0.5, 122.6 ± 0.5

CCC1OCCC(Br)=C1C#N < CC[C@@H]1O[C@H](C)C(Br)=C1C#N < C/C=C(Br)\C(C#N)=C(/O)CC < C=C/C(Br)=C(/C#N)C(O)CC
0.0, 0.9 ± 0.8, 2.4 ± 0.8, 12.8 ± 0.8

C=C1CCC(CCC)C1 < C#CCCC(C)CCC < C=C1C[C@@H]1[C@@H](C)CCC
0.0, 28.9 ± 0.4, 32.6 ± 0.4

CC[C@@]1(C)C(=O)C=C(Cl)[C@H]1O < C[C@@]12CCO[C@@H]1[C@@H](Cl)C=C2O < C=C[C@@]1(C)C(=O)C[C@H](Cl)[C@H]1O < C=C[C@@]1(C)C(O)=C[C@H](Cl)[C@H]1O < C/C=C(\C)[C@H](O)[C@@H](Cl)C=C=O < C[C@@H]1[C@]2(C)[C@H](O)C(Cl)=C[C@]12O < C=C[C@H](C)[C@H](O)[C@@H](Cl)C=C=O < C=C[C@@H](C)/C(O)=C\[C@H](Cl)C=O
0.0, 1.8 ± 0.8, 3.8 ± 0.8, 14.6 ± 0.8, 23.9 ± 0.8, 25.5 ± 0.8, 26.9 ± 0.8, 27.0 ± 0.8

CCC(F)/C(C)=C/C=O < C/C(=C\C=O)CCCF < C[C@@]1(/C=C\O)CC[C@H]1F
0.0, 1.9 ± 0.6, 13.6 ± 0.6

N=C(N)C1CCS1 < NC(N)=CCC=S < NC(N)=C1CCS1
0.0, 8.3 ± 0.5, 9.8 ± 0.5